Calculated reactions, lowest barriers found (gas phase, electronic energies; reactants and products apart; closed-shell steps only)

Start: O=C1CC(CCO)C(=O)O1
  O=C1C[C@@H]2CCO[C@]2(O)O1   energy change 0.0 ± 0.4 kcal/mol, Ea = 42.0 ± 0.4 kcal/mol
  C=CC1CC(=O)OC1=O.O   energy change 14.9 ± 0.4 kcal/mol, Ea = 71.7 ± 0.4 kcal/mol  (loss of water)
  O=C(O)[C@@H]1CC(=O)[C@H](O)C1   energy change 1.4 ± 0.4 kcal/mol, Ea = 81.5 ± 0.4 kcal/mol
  O=C1OC(O)=CC1CCO   energy change 24.1 ± 0.4 kcal/mol, Ea = 82.3 ± 0.4 kcal/mol  ([1,3] hydrogen shift)

---

Start: C#CC1=COCC1
  C#CC1(C=O)CC1   energy change 6.8 ± 0.3 kcal/mol, Ea = 54.9 ± 2.0 kcal/mol  ([1,3] shift of a group)
  C#C/C(C=O)=C/C   energy change 0.8 ± 0.3 kcal/mol, Ea = 65.6 ± 0.3 kcal/mol
  C#C[C@@H]1[C@@H]2CO[C@H]12   energy change 38.0 ± 0.3 kcal/mol, Ea = 87.6 ± 2.0 kcal/mol
  C=C=C1[C]OCC1   energy change 38.5 ± 0.3 kcal/mol, Ea = 92.5 ± 0.3 kcal/mol  ([1,4] hydrogen shift)

---

Start: C/N=C(/O)C(C)PC
  CNC(=O)C(C)PC   energy change -13.2 ± 0.6 kcal/mol, Ea = 34.2 ± 0.6 kcal/mol  ([1,3] hydrogen shift)

---

Start: CC(=S)CC=O
  C=C(C)SC=O   energy change -2.2 ± 0.4 kcal/mol, Ea = 40.0 ± 0.5 kcal/mol  ([1,3] shift of a group)
  C=C1CC(O)S1   energy change 7.6 ± 0.4 kcal/mol, Ea = 46.6 ± 0.4 kcal/mol
  C/C(S)=C/C=O   energy change -4.2 ± 0.4 kcal/mol, Ea = 50.3 ± 0.4 kcal/mol  ([1,3] hydrogen shift)
  C/C(S)=C\C=O   energy change -1.0 ± 0.4 kcal/mol, Ea = 51.1 ± 0.4 kcal/mol  ([1,3] hydrogen shift)
  C=C=S.C=CO   energy change 36.0 ± 0.4 kcal/mol, Ea = 55.8 ± 0.4 kcal/mol
  CC1=CC(O)S1   energy change 8.7 ± 0.4 kcal/mol, Ea = 58.5 ± 0.5 kcal/mol
  CC(=S)/C=C\O   energy change -6.1 ± 0.4 kcal/mol, Ea = 63.5 ± 0.4 kcal/mol  ([1,3] hydrogen shift)

---

Start: C[C@@H](O)C[C@@](N)([SiH3])ON
  CC(O)CC(N)=O.N[SiH3]   energy change -67.2 ± 0.6 kcal/mol, Ea = 45.3 ± 0.7 kcal/mol
  CC(O)CC(N)=[SiH2].NO   energy change 33.8 ± 0.6 kcal/mol, Ea = 62.9 ± 0.6 kcal/mol
  C[C@H](C[C@H](N)ON)O[SiH3]   energy change -27.9 ± 0.6 kcal/mol, Ea = 68.7 ± 0.7 kcal/mol
  C/C=C/C(N)([SiH3])ON.O   energy change 13.1 ± 0.6 kcal/mol, Ea = 71.0 ± 0.6 kcal/mol  (loss of water)
  CC(C)O.N=C([SiH3])ON   energy change 11.1 ± 0.6 kcal/mol, Ea = 99.8 ± 0.6 kcal/mol

---

Start: CC(C)(F)C(=N)C(C)(O)Cl
  CC(=O)C(N)(Cl)C(C)(C)F   energy change -8.1 ± 0.7 kcal/mol, Ea = 18.5 ± 0.7 kcal/mol
  CC(=O)C(=N)C(C)(C)F.Cl   energy change 5.5 ± 0.7 kcal/mol, Ea = 39.1 ± 0.7 kcal/mol  (loss of hydrogen chloride)
  C=C(O)C(=N)C(C)(C)F.Cl   energy change 20.3 ± 0.7 kcal/mol, Ea = 43.1 ± 0.7 kcal/mol  (loss of hydrogen chloride)
  C=C(C)C(=N)C(C)(O)Cl.F   energy change 13.0 ± 0.7 kcal/mol, Ea = 62.5 ± 0.7 kcal/mol  (loss of hydrogen fluoride)
  CC(C)(F)C(C)(O)C#N.Cl   energy change 5.0 ± 0.7 kcal/mol, Ea = 74.3 ± 0.8 kcal/mol  (loss of hydrogen chloride)
  C=C(Cl)C(=N)C(C)(C)F.O   energy change 17.8 ± 0.7 kcal/mol, Ea = 77.4 ± 0.7 kcal/mol  (loss of water)
  C.CC(C)(F)C(=N)C(=O)Cl   energy change 8.6 ± 0.7 kcal/mol, Ea = 89.8 ± 0.7 kcal/mol  (loss of methane)

---

Start: C=C1BCCO1.C=CC(O)(Cl)Cl
  C=C1OCCB1C(C)C(O)(Cl)Cl   energy change -37.6 ± 0.8 kcal/mol, Ea = 5.3 ± 0.8 kcal/mol  (addition)
  C=C1OCCB1CCC(O)(Cl)Cl   energy change -36.4 ± 0.8 kcal/mol, Ea = 6.0 ± 0.8 kcal/mol  (addition)
  C=C1CC(C(O)(Cl)Cl)BCCO1   energy change -24.6 ± 0.8 kcal/mol, Ea = 9.4 ± 0.9 kcal/mol
  C=CC(Cl)(Cl)OB1CCOC1=C.[H][H]   energy change -23.6 ± 0.8 kcal/mol, Ea = 22.6 ± 0.8 kcal/mol

---

Start: C#C[SiH](CC)CC
  C=C.C=C=[SiH]CC   energy change 56.9 ± 0.5 kcal/mol, Ea = 64.6 ± 0.5 kcal/mol  (loss of ethylene)
  C=C=[Si](CC)CC   energy change 23.6 ± 0.5 kcal/mol, Ea = 65.1 ± 0.5 kcal/mol  ([1,3] hydrogen shift)
  CC[Si]1(CC)C=C1   energy change 8.3 ± 0.5 kcal/mol, Ea = 77.7 ± 2.1 kcal/mol
  CC[SiH]1C=CCC1   energy change -21.9 ± 0.5 kcal/mol, Ea = 81.0 ± 2.1 kcal/mol
  C#C[SiH2]CC.C=C   energy change 34.2 ± 0.5 kcal/mol, Ea = 84.9 ± 0.5 kcal/mol  (loss of ethylene)
  C#C[Si]1(CC)CC1.[H][H]   energy change 45.7 ± 0.5 kcal/mol, Ea = 94.0 ± 0.5 kcal/mol  (loss of hydrogen)
  CC[SiH](C)C1=CC1   energy change 18.9 ± 0.5 kcal/mol, Ea = 104.1 ± 0.5 kcal/mol

---

Start: CN(C)ON(C)Br
  Br.C=NON(C)C   energy change -6.0 ± 0.6 kcal/mol, Ea = 35.4 ± 2.1 kcal/mol  (loss of hydrogen bromide)

---

Start: O=C1OC2=C1C2.OC/C=C/CS
  O=C1O[C@@]2([C@H](/C=C/O)CS)C[C@@H]12   energy change -105.3 ± 1.0 kcal/mol, Ea = -0.1 ± 0.8 kcal/mol  (addition)

---

Start: C/C=C1/C=N[C]C1(C)Cl
  C/C=C1/C=N[C@@H]2C[C@]12Cl   energy change -53.6 ± 2.1 kcal/mol, Ea = 14.3 ± 2.1 kcal/mol
  CC=C=CN=C=C(C)Cl   energy change -17.5 ± 2.1 kcal/mol, Ea = 18.9 ± 2.1 kcal/mol  (ring opening)

---

Start: CN=C=CC1CN1
  C/N=C/C=C\C=N   energy change -25.6 ± 0.5 kcal/mol, Ea = 44.0 ± 2.1 kcal/mol
  C/N=C1/C=CCN1   energy change -45.0 ± 0.5 kcal/mol, Ea = 46.3 ± 2.1 kcal/mol  ([1,3] shift of a group)
  C=N/C=C\C=N\C   energy change -21.9 ± 0.5 kcal/mol, Ea = 58.7 ± 2.1 kcal/mol